Addition, calculated barrier and reaction energy (gas phase, no zero-point energy; relative to the pair in contact; closed-shell steps only; machine-learned potential, ±0.5 kcal/mol)

barrier, reaction energy in kcal/mol
- C=[O+]C.N=CC1CC1 → COC/[NH+]=C/C1CC1: 2.1, -42.0
- C=CC=N.C=[O+]C → C=[O+]CC(C)C=N: 13.4, -15.2
- C=[NH2+].N=CC1CO1 → NC/[NH+]=C\C1CO1: 11.7, -8.9
- C=CC=N.C[S-] → CSC/C=C\[NH-]: 6.8, 1.4
- COC(=O)C=N.[F-] → COC([O-])(F)C=N: 1.0, -14.1
- C=CCC=N.[C-]#N → [CH2-]C(C#N)CC=N: 27.2, 21.1
- C=N.[N-]=[N+]=[N-] → [N-]=[N+]([NH-])C=N: 60.7, 36.1
- N=CC1CO1.[CH2-]C#N → C#C[N-][C@@H](N)[C@@H]1CO1: 46.0, 18.4
- C#CC=N.[C-]#N → [CH-]=C(C#N)C=N: 15.9, -9.5
- N=Cc1cccs1.[CH2-]C#N → N#CCC1C=C/C(=C\[NH-])S1: 11.2, -10.0
- C#CCC=N.C=[NH2+] → C#CC/C=[NH+]/CN: 12.2, -13.0
- C=[O+]C.N=CCCO → COC/[NH+]=C\CCO: 3.1, -31.2